Calculated reactions (gas phase, electronic energies; ±0.03 eV)

Reactions of C/C(=N\C(C)CN)C(C)(C)C
- C/C=N/C(C)C(C)(C)C.C=N: barrier 2.36 eV
- C[C@H]1CN[C@@](C)(C(C)(C)C)N1: barrier 2.47 eV
- C/C=N\C(C)C(C)(C)C.C=N: barrier 2.73 eV


Reactions of CC1=NCC(O)N=C1C
- C=N/C(C)=C(C)\N=C\O: barrier 1.76 eV
- CC(=N)/C(C)=N\CC=O: barrier 2.00 eV
- C=N/C(C)=C(C)\N=C/O: barrier 2.09 eV
- CC1=C(C)NC(O)C=N1: barrier 2.24 eV
- CC1=C(C)N(O)CC=N1: barrier 3.08 eV
- C=NC(C)/C(C)=N\C=O: barrier 3.20 eV
- C/N=C(C)\C(C)=N/C=O: barrier 4.09 eV